Hydrogen transfer between molecules: 6 computed examples (electronic energies, gas phase; relative to separate molecules; products in contact; closed-shell steps only; machine-learned potential)

(barrier, reaction energy; kJ/mol)
- C=CN(C)C.N#CCC=O → CC=[N+](C)C.N#C/C=C\[O-]: 56 ± 3, -2 ± 3
- CN(C)C.COC(=O)CC#N → CO/C([O-])=C/C#N.C[NH+](C)C: 37 ± 3, -3 ± 3
- C#N.[CH2-][S+](C)C → C[S+](C)C.[C-]#N: 11 ± 2, -39 ± 2
- CCO.N#CCCCO → CC[O-].[NH+]#CCCCO: 302 ± 3, +293 ± 3
- CC(C)(C)CC#N.CS → CC(C)(C)CC#[NH+].C[S-]: 258 ± 3, +226 ± 3
- N=C=C=CNN.OC=C=CS → N=C=C=CN[NH-].O/C=C/C=[SH+]: 113 ± 9, +57 ± 9